Calculated reactions, lowest barriers found (electronic energies, gas phase; relative to separate molecules; products apart, ions in contact; from a machine-learned potential)

reaction, reaction energy, barrier (kJ/mol)
CO[C@H]1N[C@@H](ON)[C@@H]1N >> CO[C@H]1N=C[C@@H]1N.[NH3+][O-]  +186 ± 3  154 ± 3
CO[C@H]1N[C@@H](ON)[C@@H]1N >> CO/C=C/N.N=CON  +41 ± 3  281 ± 3
O=S([O-])OP(=O)(O)O >> O=S(O)OP(=O)([O-])O  +55 ± 2  193 ± 2
C1=CC=NN=1.O=C1PCC1Cl >> O=C1[P-]CC1Cl.[C]1C=CN=[NH+]1  -114 ± 9  38 ± 9